[2+2] cycloaddition, calculated (electronic energies, gas phase; relative to separate molecules; closed-shell steps only)

reaction energy, barrier in kcal/mol
CC(=O)Cl.NC#CCCCl → CC1(Cl)OC(CCCl)=C1N: -11.3 ± 0.7, 50.8 ± 0.7
C=CO.CSCC#N → CSCC1=NC(O)C1: -3.2 ± 0.6, 64.6 ± 0.6
N#CCCN.c1ccoc1 → NCCC1=N[C@H]2OC=C[C@@H]12: +17.0 ± 0.7, 79.2 ± 0.7
C=COC.N#CCC#N → COC1CC(CC#N)=N1: -6.0 ± 0.6, 53.4 ± 0.6
CCC#N.c1ccoc1 → CCC1=N[C@H]2OC=C[C@@H]12: +16.0 ± 0.6, 79.8 ± 0.7
C=CN(C)C.N#CCCF → CN(C)C1CC(CCF)=N1: +1.2 ± 0.7, 47.5 ± 0.7
C=P(C)(C)C.CP(C)CC#N → CP(C)CC1=NP(C)(C)(C)C1: -7.2 ± 0.8, 18.6 ± 0.8
CC#N.c1ccoc1 → CC1=N[C@H]2OC=C[C@@H]12: +16.5 ± 0.6, 79.1 ± 0.6
C=COC.CC#N → COC1CC(C)=N1: +0.7 ± 0.5, 63.1 ± 0.5
C=CN(C)C.N#CCCF → CN(C)C1CN=C1CCF: +5.5 ± 0.7, 79.1 ± 2.1